Easiest reactions found, calculated (electronic energies, gas phase; products apart; from a machine-learned potential, ±0.8 kcal/mol)

Reactant: C=C(C)C(Cl)CCS(C)(=O)=O
Product: C=C(C)/C=C/CS(C)(=O)=O.Cl
Reaction energy: +13.7 kcal/mol
Barrier: 52.1 kcal/mol

Reactant: C=C(C)C(Cl)CCS(C)(=O)=O
Product: C=C(C)C(Cl)CCS(=C)(=O)O
Reaction energy: +46.8 kcal/mol
Barrier: 63.5 kcal/mol

Reactant: C=C(C)C(Cl)CCS(C)(=O)=O
Product: C=C(C)C(Cl)CC=S(C)(=O)O
Reaction energy: +46.4 kcal/mol
Barrier: 64.3 kcal/mol

Reactant: C=C(C)C(Cl)CCS(C)(=O)=O
Product: C=S1(=O)CCC(Cl)C(C)CO1
Reaction energy: +40.2 kcal/mol
Barrier: 73.0 kcal/mol

Reactant: C=C(C)C(Cl)CCS(C)(=O)=O
Product: CC1=C(Cl)CC[SH](C)(=O)OC1
Reaction energy: +69.0 kcal/mol
Barrier: 110.5 kcal/mol

Reactant: C=C(C)C(Cl)CCS(C)(=O)=O
Product: C.C#CC(Cl)CCS(C)(=O)=O
Reaction energy: +38.3 kcal/mol
Barrier: 119.5 kcal/mol